Calculated start, saddle point and product (gas phase, no zero-point energy; ±0.02 eV)

C=CC(C)(C)CF → C=CCC(C)(C)F

Start (Å)
C 1.409 1.844 -0.053
C 0.204 1.305 -0.231
C -0.174 -0.138 -0.023
C -1.341 -0.205 0.966
C 0.984 -0.989 0.481
C -0.636 -0.657 -1.379
F -1.106 -1.961 -1.271
H 2.259 1.259 0.268
H 1.571 2.899 -0.221
H -0.610 1.951 -0.550
H -1.682 -1.232 1.082
H -1.029 0.172 1.940
H -2.182 0.398 0.622
H 1.327 -0.633 1.452
H 1.825 -0.965 -0.211
H 0.662 -2.023 0.589
H -1.452 -0.050 -1.773
H 0.190 -0.665 -2.091

Saddle point (Å), 3.49 eV above the start
C 1.376 1.773 -0.608
C 0.113 1.351 -0.553
C -0.235 -0.353 0.157
C -1.432 -0.198 1.029
C 0.965 -1.010 0.742
C -0.349 -0.189 -1.214
F -0.964 -2.244 -1.114
H 2.198 1.082 -0.742
H 1.620 2.824 -0.527
H -0.714 2.025 -0.392
H -1.819 -1.213 1.133
H -1.179 0.205 2.007
H -2.207 0.403 0.559
H 1.229 -0.596 1.714
H 1.820 -0.982 0.071
H 0.670 -2.053 0.844
H -1.316 0.003 -1.649
H 0.444 -0.521 -1.860

Product (Å), -0.24 eV from the start
C 1.502 2.017 -0.580
C 0.268 1.518 -0.509
C -0.456 -0.874 -0.076
C -1.593 -0.496 0.848
C 0.775 -1.314 0.684
C -0.145 0.210 -1.108
F -0.892 -1.986 -0.821
H 2.292 1.485 -1.093
H 1.751 2.968 -0.133
H -0.496 2.085 0.010
H -1.834 -1.334 1.497
H -1.311 0.352 1.469
H -2.478 -0.232 0.271
H 1.170 -0.487 1.272
H 1.546 -1.647 -0.009
H 0.526 -2.136 1.353
H -1.044 0.346 -1.713
H 0.641 -0.164 -1.765

Changing bonds at start, saddle and product (Å; atoms numbered as listed): C2–C3 1.51, 1.88, 2.54; C6–F7 1.39, 2.15, 2.34; C2–C6 2.42, 1.74, 1.50; C3–F7 2.40, 2.39, 1.41